Loss of water: 9 computed examples (gas phase, electronic energies; products apart; closed-shell steps only; ±0.6 kcal/mol)

(reaction energy, barrier; kcal/mol)
- O=C(O)CCC#CCl → O.O=C=CCC#CCl: 40, 80
- O=C(O)CC#CCC1CO1 → O.O=C=CC#CCC1CO1: 34, 74
- CCPCC(C)(C)O → C=C(C)CPCC.O: 15, 69
- CC(C)N(O)C(C)Cl → C/C(Cl)=N/C(C)C.O: -27, 68
- CC(C)C(C)(Br)N(C)O → C=NC(C)(Br)C(C)C.O: -21, 63
- C=C(Br)C(O)(C=O)CN → C=C(Br)/C(C=O)=C/N.O: -2, 75
- CNC(O)/C=C/SC → C/N=C\C=C\SC.O: 8, 46
- C=C([C@H](C)N)[C@H](C)CO → C=C(C)C(=C)C(C)N.O: 12, 70
- CC1=NNCC1(C)O → Cc1c[nH]nc1C.O: -12, 57